Isomers, calculated energies in kcal/mol (gas phase, no zero-point energy; best shapes found; ±0.6 kcal/mol)

| isomer | energy |
|---|---|
| C=CN[C@@]1(C=C)S[C@@H]1C | 0 |
| C=C/N=C(/C=C)C(C)S | 3 |
| C=C1CC=[NH+][C-]1C(C)S | 11 |
| C=C=C(NC=C)C(C)S | 14 |
| C=CN1C(C)=C1C(C)S | 49 |

| isomer | energy |
|---|---|
| FC(F)(F)CCCl | 0 |
| CC(F)(Cl)C(F)F | 13 |
| FC(F)C(F)CCl | 16 |
| FCC(Cl)C(F)F | 17 |